Isomers by computed energy, kcal/mol (electronic energies, gas phase; best shapes found; from a machine-learned potential, ±0.5 kcal/mol)

isomer,energy
CC1=CNC(O)C1,0.0
C/C(=C/N)CC=O,3.5
CC(C=N)/C=C\O,8.9
C=C(C=N)CCO,10.9
C/C(C=N)=C/CO,12.9
C[C@@]1(C=N)C[C@@H]1O,18.0

isomer,energy
CC1(N)CNOC1(C)C,0.0
CC(=N)CNOC(C)C,10.9
C=C(N)CNOC(C)C,13.1
CC(C)ON1CC(N)C1,23.4
C=C([NH3+])[CH-]NOC(C)C,76.7